Computed reactions and their energies (electronic energies, gas phase; products apart; closed-shell steps only; from a machine-learned potential, ±3 kJ/mol)

reaction, reaction energy (kJ/mol)
COc1ccc(CC=C=CCCO)cc1>>C=O.CC=C=CCc1ccc(OC)cc1  +81
CC(=O)OC=C=CCS>>CC(=O)O/C=C\C1CS1  -80
CC(=O)OC=C=CCS>>C#CC(CS)OC(C)=O  -3
CC(=O)OC=C=CCS>>CC(=O)/C(C=O)=C\CS  -74
CC(=O)OC=C=CCS>>CC(=O)OCC1=CCS1  -67
CC(=O)OC=C=CCS>>C[C-]1OC2SCCC2=[O+]1  +91
CC(=O)OC=C=CCS>>C=C(O)OC=C=CCS  +113
C[Si](C)(C)CC=C=CO>>C[Si](C)(C)C/C=C\C=O  -104
C[Si](C)(C)CC=C=CO>>C#CC=C.C[Si](C)(C)O  -46
C[Si](C)(C)CC=C=CO>>C[Si](C)(C)C/C=C/C=O  -113
C[Si](C)(C)CC=C=CO>>C#C/C=C\[Si](C)(C)C.O  +50
C[Si](C)(C)CC=C=CO>>C#CC=O.C[Si](C)(C)C  +74
BrC=C=CCc1ccncc1>>BrC=C=C/C=C1/C=CN=CC1  +101
BrC=C=CCc1ccncc1>>Br[C@H]1C=CC=C2C=CN=C[C@@H]21  -45